Calculated reactions, lowest barriers found (gas phase, no zero-point energy; reactants and products apart; closed-shell steps only; from a machine-learned potential)

Reactions of C=NCN(N)CON
  C=N/C=N\CON.N   Ea = 63.2 ± 0.6 kcal/mol, reaction energy -12.7 ± 0.6 kcal/mol  (loss of ammonia)

---

Reactions of N#CO[C@]12O[C@@]1(N)P2
  N#COC(=O)[PH]#CN   Ea = 13.8 ± 0.6 kcal/mol, reaction energy -30.2 ± 0.6 kcal/mol

---

Reactions of CC(O)(O)N=N.OC/N=N/C=S
  CC(O)(O)NNN(C=S)/N=C\O   Ea = 27.8 ± 0.9 kcal/mol, reaction energy -27.4 ± 0.8 kcal/mol  (addition)
  C[C@](O)(N=N)O[C@H](S)/N=N/CO   Ea = 37.7 ± 0.8 kcal/mol, reaction energy -13.1 ± 0.8 kcal/mol  (addition)

---

Reactions of CN1C(N)N1C#CCl
  C=NC(N)N=C=CCl   Ea = 17.4 ± 0.6 kcal/mol, reaction energy -44.4 ± 0.6 kcal/mol
  C/N=C/[NH2+][C-](Cl)C#N   Ea = 19.5 ± 0.6 kcal/mol, reaction energy -24.9 ± 0.6 kcal/mol
  CN(C=N)N=C=CCl   Ea = 28.3 ± 0.6 kcal/mol, reaction energy -31.8 ± 0.6 kcal/mol
  CN1C(Cl)=[C-]/[N+]1=C\N   Ea = 53.6 ± 0.6 kcal/mol, reaction energy 12.4 ± 0.6 kcal/mol  ([1,4] shift of a group)
  CNN(C#CCl)C=N   Ea = 56.7 ± 0.6 kcal/mol, reaction energy -12.2 ± 0.6 kcal/mol

---

Reactions of C[SiH](C)C.SC1COC1
  C[Si](C)(C)SC1COC1.[H][H]   Ea = 45.3 ± 0.7 kcal/mol, reaction energy -12.4 ± 0.6 kcal/mol
  CC(S)CO[Si](C)(C)C   Ea = 62.6 ± 0.6 kcal/mol, reaction energy -71.0 ± 0.6 kcal/mol

---

Reactions of C=C=C(CNC=O)C(F)F
  C=C(OC=N)C(=C)C(F)F   Ea = 41.0 ± 0.7 kcal/mol, reaction energy 4.7 ± 0.7 kcal/mol  ([3,3] sigmatropic shift)
  C=C=C(C/N=C/O)C(F)F   Ea = 49.1 ± 0.7 kcal/mol, reaction energy 12.3 ± 0.7 kcal/mol  ([1,3] hydrogen shift)
  C=C/C(=C\NC=O)C(F)F   Ea = 52.9 ± 0.7 kcal/mol, reaction energy -16.2 ± 0.7 kcal/mol
  C=NC=O.CC#CC(F)F   Ea = 60.9 ± 0.7 kcal/mol, reaction energy 37.4 ± 0.7 kcal/mol
  C=CC1(C(F)F)CN1C=O   Ea = 65.5 ± 2.1 kcal/mol, reaction energy 7.8 ± 0.7 kcal/mol
  C=C1C(C(F)F)=CNC1O   Ea = 68.4 ± 0.7 kcal/mol, reaction energy -12.2 ± 0.7 kcal/mol
  C=C1C(=C(F)F)CNC1O   Ea = 73.0 ± 0.7 kcal/mol, reaction energy -0.4 ± 0.7 kcal/mol